Isomers, calculated energies in kcal/mol (gas phase, electronic energies; best shapes found)

| isomer | energy |
|---|---|
| COP(Cl)C(C)C | 0.0 |
| COP(C)C(C)Cl | 20.0 ± 0.5 |
| COC(C)P(C)Cl | 21.8 ± 0.5 |

| isomer | energy |
|---|---|
| Cn1nccnc1=O | 0.0 |
| C/N=C1/N=CC(=N)O1 | 2.2 ± 0.6 |
| C/N=c1/nccno1 | 44.7 ± 0.6 |
| C=NC1=NCC=NO1 | 45.3 ± 0.6 |
| C=NC1=NC=CNO1 | 56.2 ± 0.6 |

| isomer | energy |
|---|---|
| NN1C(=O)CC(=O)NC1=O | 0.0 |
| Nn1c(=O)cc(O)[nH]c1=O | 8.4 ± 0.7 |
| NN1C(=O)CC(O)=NC1=O | 12.8 ± 0.7 |
| CC(=O)N(N)C(=O)N=C=O | 18.6 ± 0.7 |
| NN1C(=O)CC(=O)N=C1O | 18.9 ± 0.7 |
| NNC(=O)CC(=O)N=C=O | 20.2 ± 0.7 |
| N/N=C(\O)NC(=O)C=C=O | 44.6 ± 0.7 |

| isomer | energy |
|---|---|
| COC1(OC)CC(=O)SC1N | 0.0 |
| C=C(OC)SC(N)C(=O)OC | 7.7 ± 0.8 |
| C=C(OC)S[C@@H]1N[C@@]1(O)OC | 45.7 ± 0.8 |

| isomer | energy |
|---|---|
| CC(=O)CC1(F)BSS1 | 0.0 |
| C/C(O)=C\C1(F)BSS1 | 11.5 ± 0.6 |
| CC(=O)C1[BH2-]S[S+]=C1F | 19.1 ± 0.6 |

| isomer | energy |
|---|---|
| C[C@@H]1O[C@H]2CC[C@@H]1[C@H](Cl)C2 | 0.0 |
| C[C@H](O)[C@@H]1CC=CC[C@H]1Cl | 6.5 ± 0.7 |
| C=C[C@@H]1CC[C@H](O)C[C@H]1Cl | 7.6 ± 0.7 |
| CC[C@@H]1[C@H](Cl)C=CO[C@H]1C | 9.6 ± 0.7 |

| isomer | energy |
|---|---|
| C=CCC(O)COS(=O)(=O)O | 0.0 |
| C=CCC(O)C[OH+]S(=O)(=O)[O-] | 16.2 ± 0.8 |
| C=CCC1COS(=O)(O)(O)O1 | 44.8 ± 0.8 |

| isomer | energy |
|---|---|
| O=C(O)[C@@H]1NN=CC[C@H]1O | 0.0 |
| [N-]=[N+]=CCC(O)CC(=O)O | 16.6 ± 0.7 |
| O=C(O)CC(O)CC1N=N1 | 24.1 ± 0.7 |

| isomer | energy |
|---|---|
| C=CC(O)(C=C)C(=C)[O-] | 0.0 |
| C=C[C-](C=C)OC(C)=O | 0.2 ± 0.4 |
| C=CC(=O)C(C)([O-])C=C | 4.9 ± 0.4 |
| C=CC([O-])(C=C)C(C)=O | 6.0 ± 0.4 |
| C=CC1(C=C)OC1(C)[O-] | 17.0 ± 0.4 |
| [CH-]=CC(O)(C=C)C(C)=O | 25.5 ± 0.4 |
| C=[C-]C(O)(C=C)C(C)=O | 30.4 ± 0.4 |

| isomer | energy |
|---|---|
| O=C1CC(=O)N(CF)C(=O)N1 | 0.0 |
| O=c1cc(O)[nH]c(=O)n1CF | 8.6 ± 0.8 |
| O=C1CC(O)=NC(=O)N1CF | 13.6 ± 0.8 |
| O=C1CC(=O)N(CF)C(O)=N1 | 18.9 ± 0.8 |
| CC(=O)N(CF)C(=O)N=C=O | 19.9 ± 0.8 |
| O=C1CC(=O)O/C(=N\CF)N1 | 26.3 ± 0.8 |
| NC(=O)N(CF)C(=O)C=C=O | 26.4 ± 0.8 |
| O=C=CC(=O)NC(=O)NCF | 33.5 ± 0.8 |